Computed reactions, easiest found (electronic energies, gas phase; relative to the pair in contact; products in contact; ±3 kJ/mol)

product, barrier, reaction energy (kJ/mol)

Reactions of COC(=O)CN=C=N.[Br-]
COC(=O)C/N=C(\[NH-])Br	113	108  (addition)


Reactions of N=C=NCOC(F)(F)F.[Cl-]
C=NC(=N)Cl.[O-]C(F)(F)F	67	50
N=C=NCCl.[O-]C(F)(F)F	115	33  (substitution at carbon)
FC(F)(F)OCCl.N#C[NH-]	185	109  (substitution at carbon)


Reactions of N=C=NCC(F)F.[Br-]
F.[N-]=C=NCC(F)Br	197	52
FC(F)CBr.N#C[NH-]	304	112  (substitution at carbon)
C=C(F)F.N=C=N.[Br-]	326	68